Loss of formaldehyde, calculated (gas phase, no zero-point energy; products apart; closed-shell steps only; from a machine-learned potential)

barrier, reaction energy in kcal/mol
CC1(CO)COCC(F)=N1 → C=O.CC1COCC(F)=N1: 103 ± 1, 23 ± 1
C/C=C/C(F)(CO)SN=S → C=O.CC/C=C(/F)SN=S: 52 ± 2, 27 ± 2
C/N=C(\Br)CCO → C=C(Br)NC.C=O: 41 ± 1, 32 ± 1
C/C(=C/C(C)(C)S)CO → C/C=C/C(C)(C)S.C=O: 89 ± 1, 16 ± 1
C=C(F)NCO → C=O.CC(=N)F: 33 ± 1, 6 ± 1
N[C@H](Cl)O[C@@H](CO)C(=O)Cl → C=O.NC(Cl)O/C=C(\O)Cl: 49 ± 1, 36 ± 1
CCC(OC)/C(N)=C/N → C=O.CC/C=C(\N)CN: 52 ± 1, 15 ± 1
COC=C=C(F)C(N)N → C#CC(F)C(N)N.C=O: 54 ± 1, 14 ± 1
C=C(NCOC)C(C)O → C=C(NC)C(C)O.C=O: 74 ± 1, 10 ± 1
N=CC(CO)N1OCC1=N → C=O.N=C/C=N/C(=N)CO: 41 ± 1, -27 ± 1
CC(C)C(C)(C)CCCO → C=O.CCC(C)(C)C(C)C: 92 ± 1, 17 ± 1
C[Si@H]1CO[C@H](F)N(CO)O1 → C=O.C[Si@H]1CO[C@H](F)NO1: 48 ± 1, 21 ± 1
COC(C)(CS)N=C=S → C/C(CS)=N\C=S.C=O: 55 ± 1, 30 ± 1